Computed barriers and reaction energies (gas phase, no zero-point energy; products apart; closed-shell steps only; from a machine-learned potential, ±0.5 kcal/mol)

CC(C)(C)/C=C/[CH:1]=C/[CH2:2][C:3](=O)[CH3:4]>>CC(C)(C)/C=C/[CH2:1]C=[CH2:2].O=[C:3]=[CH2:4]
broken C2–C3, C4–H5; formed C1–H5
barrier 74 kcal/mol   ΔE 34 kcal/mol